[1,3] shift of a group, calculated (electronic energies, gas phase; closed-shell steps only)

(reaction energy; kcal/mol)
CSC=C=CF | C/C(C=S)=C\F | -23.2 ± 0.4
CC/N=C(/OC)SCN | CCN(C)C(=O)SCN | -16.9 ± 0.6
SC=C=CBr | C#CC(S)Br | 4.5 ± 0.4
CC1=C[C@H]2P[C@@]12S | CC1=C(S)[C@@H]2P[C@H]12 | -1.5 ± 0.5
C=C(C=O)OC#N | C=C(C=O)N=C=O | -33.6 ± 0.5
CCSOCS/C(C)=C\N | CCSOCC(N)C(C)=S | 0.9 ± 0.7
C=C=COC(F)(F)F | C=C(C=O)C(F)(F)F | -25.1 ± 0.6
OC=C=COC(F)(F)F | O=C/C(=C\O)C(F)(F)F | -37.2 ± 0.6
FC(F)C=C=CC1CC1 | FC(F)/C=C1\C=CCC1 | -39.3 ± 0.6
FC(F)(F)C=C=CCCl | C=C/C(Cl)=C\C(F)(F)F | -13.1 ± 0.6
C=C1SC[C@]2(C)O[C@H]12 | CC12C=C(CO1)SC2 | 66.8 ± 2.1
CSC=C=CCCl | C=C/C(Cl)=C\SC | -14.0 ± 0.5
C[Si](C)(C)C=C=CCCl | C=C/C(Cl)=C/[Si](C)(C)C | -12.2 ± 0.6
CC#CC=C=CCCl | C=C/C(Cl)=C\C#CC | -17.8 ± 0.6
COC(C)=C=CC(C)C | CC(=O)/C(C)=C\C(C)C | -34.5 ± 0.4